Lowest calculated barriers found (electronic energies, gas phase; products apart; closed-shell steps only; from a machine-learned potential, ±2 kJ/mol)

From C=C/N=C(/N)C(=O)F
  [NH2+]=C1N=CCC1([O-])F   activation energy 120 kJ/mol, ΔE 86 kJ/mol  (ring closure (ring of 5))
  NC1(C(=O)F)CC=N1   activation energy 136 kJ/mol, ΔE 48 kJ/mol  (ring closure (ring of 4))
  NC1=C(F)OCC=N1   activation energy 173 kJ/mol, ΔE 83 kJ/mol  (ring closure (ring of 6))
  C=CNC(=N)C(=O)F   activation energy 191 kJ/mol, ΔE -15 kJ/mol  ([1,3] hydrogen shift)
  NC(=C=O)/N=C\CF   activation energy 260 kJ/mol, ΔE 142 kJ/mol  ([1,5] shift of a group)

---

From C=C1CC=C(ON)C1=C=O
  C=C1CC=C2ONC(=O)C12   activation energy 236 kJ/mol, ΔE -62 kJ/mol
  C=C1CCc2o[nH]c(=O)c21   activation energy 290 kJ/mol, ΔE -132 kJ/mol
  C=C1C=CC(ON)=C1C=O   activation energy 305 kJ/mol, ΔE -38 kJ/mol  ([1,5] hydrogen shift)
  CC1=c2c(=O)[nH]oc2=CC1   activation energy 355 kJ/mol, ΔE -103 kJ/mol

---

From CN[C@@H](F)C[C@@H](O)F
  C/N=C/CC(O)F.F   activation energy 184 kJ/mol, ΔE 59 kJ/mol  (loss of hydrogen fluoride)
  C/N=C\CC(O)F.F   activation energy 187 kJ/mol, ΔE 77 kJ/mol  (loss of hydrogen fluoride)
  CNC(F)CC=O.F   activation energy 219 kJ/mol, ΔE 54 kJ/mol  (loss of hydrogen fluoride)
  C/N=C\F.CC(O)F   activation energy 460 kJ/mol, ΔE 77 kJ/mol

---

From C=CN(O)C(N)(CNC)OC
  C=CN(O)C(=N)CNC.CO   activation energy 205 kJ/mol, ΔE 34 kJ/mol  (loss of methanol)
  C=C=NC(N)(CNC)OC.O   activation energy 292 kJ/mol, ΔE -83 kJ/mol  (loss of water)
  CC/C=N/O.CNCC(N)=O   activation energy 327 kJ/mol, ΔE -120 kJ/mol